Addition, calculated barrier and reaction energy (electronic energies, gas phase; relative to separate molecules; closed-shell steps only; machine-learned potential)

(barrier, reaction energy; kcal/mol)
N=C=NC[SiH3].[CH2-][S+](C)C>>C[S+](C)C/C([NH-])=N/C[SiH3]  9.1 ± 0.6  -24.3 ± 0.6
C=P.COc1ccccc1>>C=P[C@H]1C=CC=C[C@@H]1OC  55.3 ± 0.9  10.7 ± 0.7
Cl.Nc1ccccc1>>NC1=CCC(Cl)C=C1  49.9 ± 0.6  15.5 ± 0.6
C1CC2NN=C12.C=CC/C=C\O>>CC(C/C=C\O)N1NC2=C1CC2  51.2 ± 0.9  0.2 ± 0.8
C#CCc1ccccc1.CO>>C#CCC1=CC=CCC1OC  67.8 ± 0.5  17.0 ± 0.5
Cc1ccccc1.c1ccoc1>>CC1=CCC=CC1c1ccoc1  65.2 ± 0.6  9.3 ± 0.5
O=C(O)c1ccccc1.S>>O=C(O)C1=CC=CCC1S  61.9 ± 0.8  12.2 ± 0.7
C=CC=C.c1ccccc1>>C=C=CCC1C=CC=CC1  64.3 ± 0.4  24.7 ± 0.4
CC1CC=NS1.NC=C=C=O>>CC1CCN(C(=C=O)C=N)S1  48.0 ± 2.1  -8.7 ± 0.8
C=CCc1ccccc1.CO>>C=CCC1=CC=CCC1OC  66.8 ± 0.5  17.7 ± 0.5
Br.FC(F)c1ccccc1>>FC(F)C1=CCC(Br)C=C1  45.2 ± 0.8  11.5 ± 0.8
Cl.Nc1ccccc1>>N[C@H]1C=CC=C[C@@H]1Cl  57.0 ± 0.6  21.0 ± 0.6
C=P.C[Si](C)(C)c1ccccc1>>C=PC1C=CC=C([Si](C)(C)C)C1  43.7 ± 0.9  5.5 ± 0.9
Cl.Nc1ccccc1>>NC1(Cl)C=CC=CC1  30.1 ± 0.6  15.2 ± 0.6
C1=CCC=C1.[SiH3]c1ccccc1>>C1=CC([SiH2]c2ccccc2)CC1  29.1 ± 0.9  -26.6 ± 0.8